Calculated start, saddle point and product (electronic energies, gas phase; ±3 kJ/mol)

C[C@@H](S)[C@H]1C(Cl)=CSS[C@@H]1C → C/C=C(/C(Cl)=C\[SH]=S)C(C)S

Reactant (Å):
C 0.92 0.58 -1.93
C -0.01 1.07 -0.83
S -1.42 2.02 -1.47
C -0.43 0.05 0.24
C -1.44 -1.00 -0.14
Cl -1.65 -1.49 -1.79
C -2.16 -1.63 0.79
S -1.74 -1.31 2.46
S 0.27 -1.70 2.30
C 0.80 -0.56 0.96
C 1.74 0.50 1.52
H 1.30 1.44 -2.49
H 0.42 -0.09 -2.62
H 1.78 0.06 -1.51
H 0.52 1.85 -0.28
H -1.96 1.05 -2.22
H -0.95 0.63 1.01
H -2.90 -2.38 0.56
H 1.33 -1.21 0.27
H 1.18 1.20 2.15
H 2.23 1.06 0.73
H 2.51 0.04 2.13

Transition state (Å), 210 kJ/mol above it:
C 0.51 1.24 -1.92
C -0.18 1.20 -0.57
S -1.86 1.90 -0.65
C -0.15 -0.18 0.09
C -1.15 -1.21 -0.30
Cl -1.19 -1.83 -1.92
C -1.99 -1.67 0.64
S -1.77 -0.85 2.20
S -0.18 -1.69 3.00
C 1.02 -0.67 0.66
C 2.19 0.18 1.03
H 0.55 2.26 -2.30
H -0.02 0.62 -2.64
H 1.53 0.85 -1.84
H 0.33 1.89 0.11
H -2.32 1.06 -1.59
H -0.92 0.08 1.25
H -2.71 -2.47 0.52
H 1.16 -1.74 0.69
H 1.88 1.14 1.45
H 2.81 0.39 0.16
H 2.81 -0.32 1.77

Product (Å), at 145 kJ/mol:
C 0.41 1.17 -2.21
C -0.08 1.15 -0.77
S -1.74 1.86 -0.59
C 0.05 -0.19 -0.09
C -1.01 -1.20 -0.27
Cl -1.21 -1.83 -1.89
C -1.82 -1.69 0.67
S -1.85 -1.08 2.33
S -0.57 -2.10 3.43
C 1.09 -0.52 0.69
C 2.26 0.36 1.01
H 0.40 2.19 -2.59
H -0.23 0.56 -2.85
H 1.43 0.78 -2.27
H 0.54 1.86 -0.20
H -2.36 1.01 -1.41
H -1.24 0.08 1.99
H -2.53 -2.48 0.47
H 1.09 -1.51 1.14
H 1.96 1.38 1.25
H 2.95 0.42 0.16
H 2.81 -0.04 1.85

Changing bonds at start, saddle and product (Å; atoms numbered as listed): C4–H17 1.10, 1.41, 2.46; S9–C10 1.84, 2.81, 3.57; S8–H17 2.56, 1.58, 1.35